Computed reactions, easiest found (gas phase, no zero-point energy; reactants and products apart; machine-learned potential)

reactant: N#CC1(F)CC=C1Br
product: C=C/C(Br)=C(/F)C#N
barrier: 32 ± 1 kcal/mol
reaction energy: -8 ± 1 kcal/mol

reactant: N#CC1(F)CC=C1Br
product: N#CC1=C(Br)C(F)C1
barrier: 66 ± 1 kcal/mol
reaction energy: -5 ± 1 kcal/mol

reactant: N#CC1(F)CC=C1Br
product: F.N#CC1=C(Br)C=C1
barrier: 85 ± 1 kcal/mol
reaction energy: 42 ± 1 kcal/mol

---

reactant: CC#CC(=S)OCCC
product: C=CC.CC#CC(=O)S
barrier: 47 ± 1 kcal/mol
reaction energy: 15 ± 1 kcal/mol

reactant: CC#CC(=S)OCCC
product: CC=C=C=S.CCC=O
barrier: 59 ± 1 kcal/mol
reaction energy: 19 ± 1 kcal/mol

reactant: CC#CC(=S)OCCC
product: CC1=C=C(S)OCCC1
barrier: 92 ± 1 kcal/mol
reaction energy: 9 ± 1 kcal/mol

---

reactant: C=C1OCNO1.O=C1OP1
product: C=C1OCN(C(=O)OP)O1
barrier: 27 ± 1 kcal/mol
reaction energy: -34 ± 1 kcal/mol

---

reactant: N#CC(=O)CP
product: [C-]#[N+]C(=O)CP
barrier: 46 ± 1 kcal/mol
reaction energy: 16 ± 1 kcal/mol

reactant: N#CC(=O)CP
product: N#CC1(O)CP1
barrier: 56 ± 2 kcal/mol
reaction energy: 8 ± 1 kcal/mol

reactant: N#CC(=O)CP
product: C=C(C#N)OP
barrier: 61 ± 1 kcal/mol
reaction energy: 7 ± 1 kcal/mol

reactant: N#CC(=O)CP
product: [O-]C1=C=[NH+]PC1
barrier: 61 ± 1 kcal/mol
reaction energy: 27 ± 1 kcal/mol

reactant: N#CC(=O)CP
product: C#N.C=P.[C-]#[O+]
barrier: 62 ± 1 kcal/mol
reaction energy: 28 ± 1 kcal/mol

reactant: N#CC(=O)CP
product: N=C1PCC1=O
barrier: 76 ± 1 kcal/mol
reaction energy: 8 ± 1 kcal/mol

---

reactant: CN(CCl)C(N)(F)CCl
product: CN(CCl)C(=N)CCl.F
barrier: 32 ± 1 kcal/mol
reaction energy: 10 ± 1 kcal/mol

reactant: CN(CCl)C(N)(F)CCl
product: CN(CCl)/C(N)=C\Cl.F
barrier: 37 ± 1 kcal/mol
reaction energy: 20 ± 1 kcal/mol

reactant: CN(CCl)C(N)(F)CCl
product: CNCCl.N=C(F)CCl
barrier: 57 ± 1 kcal/mol
reaction energy: 20 ± 1 kcal/mol

reactant: CN(CCl)C(N)(F)CCl
product: CCl.CN(CCl)C(=N)F
barrier: 87 ± 1 kcal/mol
reaction energy: 14 ± 1 kcal/mol

reactant: CN(CCl)C(N)(F)CCl
product: C/N=C(/N)CCl.FCCl
barrier: 92 ± 1 kcal/mol
reaction energy: 23 ± 1 kcal/mol

---

reactant: NC1(C=O)C=N1
product: N=CC(N)=C=O
barrier: 36 ± 2 kcal/mol
reaction energy: -18 ± 1 kcal/mol